Calculated reactions, lowest barriers found (electronic energies, gas phase; reactants and products apart; from a machine-learned potential, ±0.6 kcal/mol)

From C=[O+][O-].[SiH3]C1=CCC1
- [SiH3][C@@]12CC[C@@H]1COO2: barrier -4.1 kcal/mol, energy change -70.5 kcal/mol  ([3+2] cycloaddition)
- [SiH3][C@@]12CC[C@@H]1OOC2: barrier -2.7 kcal/mol, energy change -71.1 kcal/mol  ([3+2] cycloaddition)
- COO[SiH2]C1=CCC1: barrier 0.5 kcal/mol, energy change -80.4 kcal/mol  (addition)
- C=O.[SiH3]OC1=CCC1: barrier 11.6 kcal/mol, energy change -116.8 kcal/mol

* * *

From B.SC1=CCC1
- BC1C=C(S)C1.[H][H]: barrier 16.4 kcal/mol, energy change +0.4 kcal/mol
- SC1=CCBC1.[H][H]: barrier 34.8 kcal/mol, energy change -34.0 kcal/mol

* * *

From O[C@@]12OC(=S)[C@@H]1O2
- O=C(O)C1SC1=O: barrier 14.6 kcal/mol, energy change -53.3 kcal/mol
- O=C(O)C1OC1=S: barrier 23.3 kcal/mol, energy change -34.1 kcal/mol

* * *

From CCC1=C(N)OC1Br
- CC/C(=C\Br)C(N)=O: barrier 17.9 kcal/mol, energy change -35.9 kcal/mol  (ring opening)
- CCC(Br)([C]N)C=O: barrier 34.6 kcal/mol, energy change +9.4 kcal/mol